[R]C=COCC(=C)CO ([3,3] sigmatropic shift): computed barriers against R (gas phase, no zero-point energy; lowest routes found)

R = acetoxy: C=C(CO)CO/C=C\OC(C)=O → C=C(CO)CC(C=O)OC(C)=O

| R | barrier (kJ/mol) | reaction energy (kJ/mol) |
|---|---|---|
| acetoxy | 122 ± 2 | -81 ± 2 |
| H | 123 ± 1 | -76 ± 1 |
| isopropenyl | 143 ± 2 | -68 ± 2 |
| mercapto | 143 ± 3 | -73 ± 3 |
| 2-hydroxyethyl | 144 ± 2 | -79 ± 2 |